Calculated reactions (gas phase, electronic energies; relative to separate molecules; closed-shell steps only; from a machine-learned potential)

# C=P(C)(C)C.N#CCC1CN1

| product | barrier (eV) | kind |
|---|---|---|
| CP(C)(C)(C)N1CC1CC#N | 0.33 ± 0.03 | addition |
| CP(C)(C)(C)C1(CC#N)CN1 | 1.07 ± 0.03 | addition |
| CP1(C)(C)CC(CC#N)CN1 | 2.18 ± 0.04 |  |


# COCC1CN1

| product | barrier (eV) | kind |
|---|---|---|
| C=[NH+][CH-]COC | 2.21 ± 0.02 | ring opening |
| C=C(N)COC | 2.82 ± 0.02 |  |
| C/N=C/COC | 2.89 ± 0.02 |  |
| CO/C=C/CN | 3.03 ± 0.02 |  |
| C=NCCOC | 3.07 ± 0.02 |  |
| NCC1COC1 | 3.36 ± 0.09 |  |
| C=COC.C=N | 3.74 ± 0.02 |  |
| C1=NC1.COC | 3.99 ± 0.02 |  |
| CN1CC1CO | 4.36 ± 0.02 |  |


# CN1CC(=S)C1=C=O

| product | barrier (eV) | kind |
|---|---|---|
| CN1CC2=C1C(=O)S2 | 1.10 ± 0.02 | ring closure (ring of 4) |
| C=C1SC(=O)/C1=N/C | 1.92 ± 0.09 | [3,3] sigmatropic shift |
| C=NC.O=C=C=C=S | 2.34 ± 0.09 | retro-[2+2] cycloaddition |
| C=NCC(=S)C#CO | 2.68 ± 0.03 |  |


# C=C(CN)N(CC)CC

| product | barrier (eV) | kind |
|---|---|---|
| C=C.CC/N=C(\C)CN | 2.44 ± 0.03 | loss of ethylene |
| C=C.CC/N=C(/C)CN | 2.48 ± 0.03 | loss of ethylene |
| C=C.C=C(CN)NCC | 3.25 ± 0.03 | loss of ethylene |
| C=CN(CC)CC.C=N | 4.51 ± 0.03 |  |